Calculated relative energies of isomers, kcal/mol (electronic energies, gas phase; best shapes found; from a machine-learned potential, ±0.6 kcal/mol)

isomer,energy
CC/C(N)=C(/C)C=O,0.0
CC1=COCCC1N,8.7
C=C[C@H](N)[C@H](C)C=O,16.9
C=CC(N)/C(C)=C\O,19.3
CCO/C=C(/C)C=N,20.8
C[C@]12COCC[C@H]1N2,22.7
C/C=C/OCCC=N,26.5